[R]CN=C(C)OC (loss of methane): calculated barriers for 25 substituents R (gas phase, no zero-point energy; products apart; closed-shell steps only; lowest routes found; ±0.6 kcal/mol)

R = carboxymethyl: CO/C(C)=N\CCC(=O)O → C.CC(=O)/N=C/CC(=O)O

| R | barrier (kcal/mol) | reaction energy (kcal/mol) |
|---|---|---|
| hydroxy | 64 | -15 |
| dihydroxyboryl | 65 | -4 |
| 4-fluorophenyl | 66 | -8 |
| amino | 66 | -18 |
| methoxy | 66 | -16 |
| carboxymethyl | 67 | -2 |
| propynyl | 67 | -5 |
| aminomethyl | 67 | -3 |
| cyclopropyl | 67 | -7 |
| isopropyl | 67 | -5 |
| oxiranyl | 67 | -4 |
| chloromethyl | 68 | -2 |
| ethynyl | 68 | -2 |
| phenyl | 68 | -7 |
| hydroxymethyl | 68 | -3 |
| acetyl | 68 | -1 |
| mercapto | 68 | -6 |
| fluoromethyl | 68 | 0 |
| H | 69 | 0 |
| 2-furyl | 69 | -6 |
| 4-pyridyl | 69 | -5 |
| difluoromethyl | 70 | 4 |
| 2-hydroxyethyl | 70 | -7 |
| methoxycarbonyl | 71 | 2 |
| formyl | 73 | -1 |